Calculated reactions, lowest barriers found (gas phase, no zero-point energy; closed-shell steps only)

Reactions of C[C@@]1(N)C[C@H]1C[SiH3]

| product | barrier (kcal/mol) | reaction energy (kcal/mol) |
|---|---|---|
| C/C(N)=C\CC[SiH3] | 67 ± 2 | -9 ± 1 |
| C[C@@H](N)C[C@H]1C[SiH2]1 | 72 ± 2 | 5 ± 1 |
| C=C(N)CCC[SiH3] | 73 ± 2 | -10 ± 1 |
| C[C@@]1([NH3+])[CH-][C@H]1C[SiH3] | 74 ± 1 | 72 ± 1 |